Isomers, calculated energies in kcal/mol (gas phase, electronic energies; best shapes found; from a machine-learned potential)

CCCC1=CSCNCC1  0
C=NCC/C(=C\S)CCC  14 ± 1
C=NCCC(C=S)CCC  17 ± 1

CC1=C(O)CC=NO1  0
CC12ON1CC=C2O  11 ± 1
C[C@]12ON1C=C[C@H]2O  13 ± 1

C/C=C1\CC(OC)CS1  0
C/C=C1\CC(C)(OC)S1  10 ± 1
C=C(CC(=S)CC)OC  12 ± 1
C=C(C/C(S)=C\C)OC  14 ± 1
CO[C@]12C[C@@H](C)[C@@]1(S)C2  29 ± 1

CC(=S)/C(O)=C1\OCS1  0
CC(=S)C(=O)C1OCS1  6 ± 1
C=C(S)/C(O)=C1\OCS1  15 ± 1
C=[O+]/C([S-])=C(/O)C(C)=S  29 ± 2

COC(=O)C(C)C  0
CCCC(=O)OC  1 ± 1
CO[C@]1(O)C[C@@H]1C  38 ± 1

N/C=C/C=C/CCO  0
N=C[C@H]1C[C@@H]1CCO  9 ± 1
NC1C=C(CCO)C1  15 ± 1
N[C@H]1[C@H]2[C@H](CCO)[C@@H]12  34 ± 1

NC[C@H]1[C@H]2[C@@H](C(N)=O)[C@@H]12  0
N=C(O)[C@@H]1[C@@H]2[C@H](CN)[C@H]12  12 ± 1
NC[C@@H]1[C@@H]2/C(=C(/N)O)[C@H]12  31 ± 1

CP(C)/C=C/C=C/N  0
CP(C)[C@H]1C[C@@H]1C=N  8 ± 1
CP(C)C1C/C1=C/N  21 ± 1
CP(C)[C@@H]1[C@H]2[C@@H](N)[C@H]21  33 ± 1

O=C1C=C(S)C(=O)C1  0
O=C1C=C(O)C(=S)C1  3 ± 1
O=C1CC(O)=CC1=S  11 ± 1
O=C1CC(=O)C(=S)C1  14 ± 1

C[C@]1(O)CPO[C@@H]1Cl  0
CC(O)(C=O)CPCl  1 ± 1
CC(O)(CP)C(=O)Cl  10 ± 1